Loss of formaldehyde, calculated reaction energy and barrier (gas phase, electronic energies; products apart; closed-shell steps only; from a machine-learned potential)

reaction energy, barrier in kcal/mol
- CC(=O)OCN(C)C=O → C/N=C\OC(C)=O.C=O: +39 ± 1, 89 ± 1
- COC(=O)CN(C)C=O → C=O.CN(C=O)C[C]O: +87 ± 1, 107 ± 1
- O=CN(C[SiH3])CC1CC1 → C1CC1CN1C[SiH2]1.C=O: +48 ± 1, 71 ± 1
- CCN(C=O)COC(F)(F)F → C/C=N/COC(F)(F)F.C=O: +38 ± 1, 86 ± 1
- C=C(C)CN(C)C=O → C=C(C)/C=N\C.C=O: +44 ± 1, 92 ± 1
- C#CC(=C=NCO)CNC → C#CC(C#N)CNC.C=O: -4 ± 1, 29 ± 1
- C#CCN(C=O)CO → C#CC/N=C/O.C=O: +31 ± 1, 31 ± 1
- CC(C)(C)CN(C=O)CF → C=O.CC(C)(C)/C=N\CF: +48 ± 1, 95 ± 1
- CC(C)(N)C(=S)CO → C=O.CC(C)(N)C=S: +23 ± 1, 95 ± 1
- COCCN(C=O)CO → C=O.COCC/N=C/O: +34 ± 1, 34 ± 1
- C=NC(C)C(C)(C)CO → C=NC(C)C(C)C.C=O: +22 ± 1, 94 ± 1
- CC(=O)CCN(C=O)CCCO → C=O.CCN(C=O)CCC(C)=O: +20 ± 1, 98 ± 1
- C/C(S)=C(\C)C(C)(C)CO → C=O.CC(C)=C(C)C(C)S: +15 ± 1, 45 ± 1
- CN(C=O)CCCO → C/N=C/CCO.C=O: +36 ± 1, 89 ± 1
- CO/C=C\CCOC → C=CCCOC.C=O: +12 ± 1, 81 ± 2